Loss of hydrogen, calculated reaction energy and barrier (gas phase, no zero-point energy; products apart, ions in contact; closed-shell steps only; machine-learned potential)

reaction energy, barrier in eV
- [NH3+]CC1CCC1 → [H][H].[NH2+]=CC1CCC1: 1.25 ± 0.02, 3.58 ± 0.02
- [NH3+]CCO → [H][H].[NH2+]=CCO: 1.41 ± 0.01, 3.72 ± 0.01
- [BH3-]/[O+]=C(/F)COC(C)=O → BO/C(F)=C/OC(C)=O.[H][H]: 0.40 ± 0.03, 1.38 ± 0.03
- [NH3+]CC(F)F → [H][H].[NH2+]=CC(F)F: 1.88 ± 0.02, 3.95 ± 0.02
- [NH3+]CS → [H][H].[NH2+]=CS: 1.07 ± 0.01, 3.71 ± 0.01
- C=NC1(C)[BH2-][NH2+]1 → C=NC1(C)BN1.[H][H]: 1.34 ± 0.02, 2.36 ± 0.02
- [NH3+]C[SiH3] → [H][H].[NH2+]=C[SiH3]: 1.45 ± 0.01, 3.54 ± 0.01
- CCC[SiH](C)S → C[C@@H]1C[Si@@]1(C)S.[H][H]: 2.00 ± 0.02, 3.92 ± 0.02
- FC1=C(Br)COC1 → Fc1cocc1Br.[H][H]: 0.86 ± 0.02, 2.55 ± 0.02
- [NH3+]CF → [H][H].[NH2+]=CF: 1.40 ± 0.01, 3.79 ± 0.01
- C/C(O)=C/NS → CC(=O)/C=N/S.[H][H]: 0.89 ± 0.02, 3.04 ± 0.02
- CN(C)C[NH3+] → C=[N+](C)CN.[H][H]: 1.04 ± 0.02, 2.11 ± 0.02
- C[NH3+] → C=[NH2+].[H][H]: 1.75 ± 0.01, 3.80 ± 0.01